Calculated start, saddle point and product (gas phase, electronic energies; ±1.5 kJ/mol)

CC(C)(C)COC(=O)O → CC(C)(C)CO.O=C=O (loss of carbon dioxide)

21
reactant, positions in Å
C 1.0 0.1 0.3
O 0.6 0.2 1.7
C 0.5 1.4 2.2
O 0.7 2.4 1.7
O 0.1 1.3 3.5
C -0.1 -0.3 -0.6
C -1.2 0.8 -0.6
C 0.4 -0.3 -2.1
C -0.7 -1.6 -0.3
H 1.5 1.1 0.0
H 1.8 -0.7 0.2
H 0.0 0.3 3.7
H -1.6 0.8 0.4
H -0.8 1.8 -0.8
H -2.0 0.5 -1.3
H -0.3 -0.6 -2.8
H 1.2 -1.1 -2.1
H 0.9 0.6 -2.4
H 0.1 -2.4 -0.3
H -1.1 -1.6 0.8
H -1.5 -1.9 -0.9

21
transition state, 178 kJ/mol above the reactant
C 0.8 0.2 0.4
O 0.2 0.4 1.7
C 0.6 1.7 2.4
O 0.6 2.8 1.9
O 0.8 1.2 3.5
C -0.2 -0.3 -0.6
C -1.3 0.8 -0.8
C 0.5 -0.5 -1.9
C -0.8 -1.6 -0.2
H 1.3 1.1 0.1
H 1.6 -0.6 0.5
H 0.6 0.2 2.8
H -1.8 0.9 0.2
H -0.8 1.7 -1.1
H -2.0 0.5 -1.5
H -0.2 -0.8 -2.7
H 1.3 -1.2 -1.9
H 1.0 0.5 -2.3
H -0.0 -2.4 -0.1
H -1.3 -1.5 0.8
H -1.6 -2.0 -0.9

21
product, -19 kJ/mol relative to the reactant
C 1.0 0.0 0.4
O 0.6 0.1 1.7
C 0.1 2.6 2.7
O 0.4 3.1 1.7
O -0.3 2.2 3.7
C -0.1 -0.4 -0.6
C -1.2 0.7 -0.6
C 0.5 -0.5 -2.0
C -0.7 -1.7 -0.2
H 1.4 1.0 0.1
H 1.9 -0.7 0.3
H 0.4 -0.7 2.1
H -1.6 0.8 0.4
H -0.8 1.7 -0.9
H -2.0 0.4 -1.3
H -0.2 -0.8 -2.7
H 1.3 -1.2 -2.0
H 0.9 0.5 -2.3
H 0.1 -2.5 -0.2
H -1.1 -1.7 0.8
H -1.4 -2.1 -0.9

Bond lengths, start to saddle to product (Å; atoms in order): O2-C3 1.34, 1.58, 2.70; O5-H12 0.96, 1.29, 3.44; O2-H12 2.12, 1.19, 0.96